Computed barriers for different R in [R]COC(=O)OC with phosphine (electronic energies, gas phase; reactants and products apart; closed-shell steps only; lowest routes found; ±0.7 kcal/mol)

R = silyl: COC(=O)OC[SiH3].P → COC(=O)P.OC[SiH3]

| R | barrier (kcal/mol) | reaction energy (kcal/mol) |
|---|---|---|
| silyl | 66.9 | 9.1 |
| tert-butyl | 66.5 | 8.7 |
| acetoxy | 70.8 | 1.0 |
| vinyl | 66.6 | 7.4 |
| H | 67.2 | 8.6 |
| trifluoromethoxy | 73.0 | 3.4 |